Loss of hydrogen chloride: 10 computed examples (gas phase, no zero-point energy; products apart; closed-shell steps only; ±0.03 eV)

(reaction energy, barrier; eV)
CC1(Cl)OC=C/C(=C(\O)Cl)S1 | CC1(Cl)OC=CC(=C=O)S1.Cl | +0.59 | 2.25
C=NC1(Cl)CP(C)O1 | C=NC12C=P1(C)O2.Cl | +0.80 | 1.14
NCOCC(Cl)C=O | Cl.NCO/C=C\C=O | +0.54 | 2.66
CC=C=C(C)CCl | C=C(C)C#CC.Cl | +0.62 | 2.12
C/N=C(\PO)C(C)(S)Cl | C=C(S)/C(=N/C)PO.Cl | +0.72 | 1.98
CCON(C)C(Cl)C=O | CCON(C)C=C=O.Cl | +1.03 | 1.98
C=NC(O)=C=C=C(C)Cl | C=C=C=C=C(O)N=C.Cl | +1.24 | 2.84
CC(=C=O)C(N)CCl | CC(=C=O)CC=N.Cl | +0.63 | 1.91
FSC1(Cl)N=CCCN1 | Cl.FSC1=NCCC=N1 | +0.39 | 1.09
CN1C=C(N)CC1(C)Cl | C=C1CC(N)=CN1C.Cl | +0.85 | 0.79